Calculated start, saddle point and product (gas phase, electronic energies; machine-learned potential, ±0.7 kcal/mol)

NC[C@](Br)(C(=O)Br)[C@H](N)O → NC/C(Br)=C(/O)Br.NC=O

18
reactant, positions in Å
N 1.555 1.133 0.659
C 0.581 1.181 -0.427
C -0.559 0.207 -0.133
Br -1.875 0.399 -1.555
C -1.296 0.566 1.153
O -1.628 -0.198 1.996
Br -1.687 2.466 1.399
C -0.082 -1.282 -0.052
N 0.665 -1.724 -1.186
O -1.168 -2.157 0.075
H 1.277 1.753 1.409
H 2.458 1.449 0.337
H 1.051 0.851 -1.351
H 0.161 2.170 -0.610
H 0.575 -1.323 0.820
H 0.176 -1.543 -2.052
H 1.586 -1.316 -1.213
H -1.603 -1.962 0.911

18
transition state, 21.0 kcal/mol above the reactant
N 1.588 1.106 -0.253
C 0.260 1.436 -0.812
C -0.819 0.460 -0.402
Br -1.665 -0.444 -1.853
C -1.605 0.552 0.746
O -2.544 -0.105 1.141
Br -0.730 1.762 2.120
C 0.129 -1.367 0.575
N 1.049 -1.753 -0.301
O -0.905 -2.161 0.724
H 1.609 1.409 0.715
H 2.285 1.663 -0.731
H 0.347 1.392 -1.895
H -0.052 2.448 -0.546
H 0.445 -0.728 1.389
H 0.718 -2.314 -1.071
H 1.726 -1.023 -0.502
H -1.645 -1.663 1.138

18
product, 5.9 kcal/mol relative to the reactant
N 1.510 1.124 -0.460
C 0.219 1.669 -0.910
C -0.914 0.754 -0.542
Br -1.546 -0.392 -1.903
C -1.474 0.644 0.667
O -2.436 -0.192 1.042
Br -0.838 1.787 2.067
C 0.283 -1.788 0.871
N 1.066 -2.010 -0.197
O -0.782 -2.350 1.090
H 1.596 1.289 0.537
H 2.259 1.649 -0.895
H 0.248 1.758 -1.993
H 0.011 2.659 -0.497
H 0.696 -1.045 1.565
H 0.661 -2.554 -0.941
H 1.673 -1.247 -0.460
H -2.045 -1.088 1.142

Bond lengths, start to saddle to product (Å; atoms in order): C3–C8 1.57, 2.28, 3.14; O10–H18 0.96, 0.98, 1.79; O6–H18 2.07, 1.80, 0.98